Calculated reactions, lowest barriers found (electronic energies, gas phase; reactants and products apart; closed-shell steps only)

**C=C(OCCC)C(N)Cl**
- C=C(C=N)OCCC.Cl: reaction energy +14.3 ± 0.6 kcal/mol, Ea = 24.5 ± 0.6 kcal/mol
- C=CC.CC(=O)C(N)Cl: reaction energy +4.6 ± 0.6 kcal/mol, Ea = 48.4 ± 0.6 kcal/mol
- CCCOC(C)(Cl)C=N: reaction energy -0.7 ± 0.6 kcal/mol, Ea = 54.7 ± 0.7 kcal/mol
- C#CC(N)Cl.CCCO: reaction energy +39.1 ± 0.6 kcal/mol, Ea = 83.9 ± 0.6 kcal/mol

* * *

**CC1(C)C(=O)CCC1Cl**
- CC1(C)C=CCC1=O.Cl: reaction energy +18.3 ± 0.6 kcal/mol, Ea = 56.4 ± 0.6 kcal/mol
- CC1(C)CC(Cl)CC1=O: reaction energy +0.5 ± 0.6 kcal/mol, Ea = 71.0 ± 0.6 kcal/mol
- CC1(C)C(O)=CCC1Cl: reaction energy +11.0 ± 0.6 kcal/mol, Ea = 77.0 ± 0.6 kcal/mol
- CC(C)C(Cl)CC=C=O: reaction energy +23.9 ± 0.6 kcal/mol, Ea = 91.5 ± 0.6 kcal/mol

* * *

**C=C(CO)N1SCNS1**
- CC1(CO)N2SCN=S21: reaction energy +21.7 ± 0.6 kcal/mol, Ea = 35.5 ± 0.6 kcal/mol
- C/C(CO)=N\SNC=S: reaction energy -20.5 ± 0.7 kcal/mol, Ea = 42.3 ± 0.6 kcal/mol
- C=C(CO)/N=S1/NCS1: reaction energy +17.2 ± 0.6 kcal/mol, Ea = 46.2 ± 2.1 kcal/mol
- C/C(CO)=N/SCN=S: reaction energy +13.1 ± 2.1 kcal/mol, Ea = 53.3 ± 0.6 kcal/mol
- C=NSN(S)C(=C)CO: reaction energy +12.2 ± 0.7 kcal/mol, Ea = 60.8 ± 0.7 kcal/mol

* * *

**C=C=C=CC1=C(C(=C)C)OC1**
- C=C=C=CC(=C)C(=O)C(=C)C: reaction energy -18.2 ± 0.4 kcal/mol, Ea = 29.3 ± 0.5 kcal/mol
- C=C=C=CC#CC(=C)C.C=O: reaction energy +27.3 ± 0.4 kcal/mol, Ea = 84.2 ± 0.6 kcal/mol

* * *

**C/C(C=N)=C(\N)CN**
- CC(=C/N)/C(N)=C/N: reaction energy +2.2 ± 0.6 kcal/mol, Ea = 27.5 ± 0.6 kcal/mol
- C/C(=C\N)C(=N)CN: reaction energy +0.1 ± 0.6 kcal/mol, Ea = 76.7 ± 0.6 kcal/mol
- C=C(N)C(C)=C=N.N: reaction energy +23.5 ± 0.6 kcal/mol, Ea = 82.8 ± 2.1 kcal/mol

* * *

**C=C(F)C(C)N.NCCC#CBr**
- C/C(N)=C(/F)C/C(Br)=C/CCN: reaction energy -48.6 ± 0.8 kcal/mol, Ea = 32.2 ± 0.9 kcal/mol
- C=C(F)C(C)[NH2+]/C(=[C-]/Br)CCN: reaction energy +12.9 ± 0.8 kcal/mol, Ea = 39.2 ± 0.8 kcal/mol